Calculated reactions, lowest barriers found (gas phase, electronic energies; products apart; closed-shell steps only)

From C=NC(C)([SiH3])C(C)C
- C/N=C(\C)[SiH3].C=CC: Ea = 2.40 ± 0.03 eV   ΔE 0.98 ± 0.03 eV
- C=N[SiH2]C(C)C(C)C: Ea = 3.10 ± 0.02 eV   ΔE -0.90 ± 0.02 eV
- C[C@H]1CCN[C@@]1(C)[SiH3]: Ea = 4.23 ± 0.02 eV   ΔE -0.54 ± 0.02 eV
From CCC(=C=O)CON
- CCC1CONC1=O: Ea = 2.36 ± 0.02 eV   ΔE -1.27 ± 0.02 eV
- NOCC1(C=O)CC1: Ea = 2.76 ± 0.09 eV   ΔE 0.18 ± 0.02 eV
From C=C(CC)OC(=O)F
- C#CCC.O=C(O)F: Ea = 2.21 ± 0.02 eV   ΔE 1.19 ± 0.02 eV
- CCC(=O)CC(=O)F: Ea = 2.27 ± 0.02 eV   ΔE -0.48 ± 0.02 eV
- C=C=CC.O=C(O)F: Ea = 2.39 ± 0.02 eV   ΔE 1.16 ± 0.03 eV
- CC1CC1=O.O=CF: Ea = 3.65 ± 0.02 eV   ΔE 1.80 ± 0.02 eV
From O=C(F)[C@]12O[C@@H]1S2
- O=CC(=S)C(=O)F: Ea = 0.20 ± 0.02 eV   ΔE -2.06 ± 0.02 eV
- O=C(F)C(=O)C=S: Ea = 0.24 ± 0.02 eV   ΔE -2.02 ± 0.02 eV
From FCOC1CCBO1
- C=O.F[BH-]1CCC=[O+]1: Ea = 1.12 ± 0.03 eV   ΔE 0.67 ± 0.02 eV
- FCO[BH-]1CCC=[O+]1: Ea = 1.54 ± 0.02 eV   ΔE 0.25 ± 0.02 eV
- FCOC1=[O+][BH2-]CC1: Ea = 2.58 ± 0.02 eV   ΔE 1.23 ± 0.02 eV
- B1CC=CO1.OCF: Ea = 2.98 ± 0.02 eV   ΔE 1.07 ± 0.02 eV
- OBC/C=C/OCF: Ea = 3.29 ± 0.02 eV   ΔE 0.60 ± 0.02 eV
From CC(N)C1=C(F)S1
- C/C(N)=C\C(F)=S: Ea = 0.88 ± 0.02 eV   ΔE -2.45 ± 0.02 eV
- C/C(=C/N)C(F)=S: Ea = 0.89 ± 0.02 eV   ΔE -2.55 ± 0.02 eV
- N[C@H]1C[C@H]1C(F)=S: Ea = 1.09 ± 0.02 eV   ΔE -1.59 ± 0.02 eV
- CC(N)C(F)=C=S: Ea = 1.41 ± 0.02 eV   ΔE -1.13 ± 0.02 eV